[1,4] hydrogen shift, calculated (gas phase, electronic energies; closed-shell steps only; machine-learned potential)

(barrier; kJ/mol)
C=C(C)N1[SiH2]C1C → CC(C)=[N+]1[SiH-]C1C: 215 ± 2
C=C(PC)C(=O)N=O → C=C([P-]C)C(=O)[NH+]=O: 101 ± 9
CC(C#COPF)N[SiH3] → CC(/C=[C-]/[O+]=P/F)N[SiH3]: 178 ± 3
CN1C=C(NO)CO1 → CN1C/C(=[NH+]\[O-])CO1: 148 ± 2
C/C(CF)=C(\C)N(C)CF → C/C(C(C)CF)=[N+](\C)[CH-]F: 225 ± 3
CC1=CN(NC=N)C(=O)C1 → CC1=C[N+](/N=C\[NH-])=C(O)C1: 107 ± 3
N/C(=C(\[S-])C#[O+])N1CCO1 → N=C(C(S)=C=O)N1CCO1: 36 ± 3
CC(=S)C(F)NN → C[C@H]([S-])[C@H](F)[NH+]=N: 217 ± 9
CC[C@H]1NC[C@]1(CC)[SiH2]C → CC[C@H]1[NH2+]C[C@]1(CC)[SiH-]C: 208 ± 3
C/C(=C\N=O)C1=C(O)CS1 → C=C(/C=[NH+]/[O-])C1=C(O)CS1: 158 ± 3